Computed reactions and their energies (gas phase, electronic energies; products apart; ±0.6 kcal/mol)

# NC/N=C1/CC1F

| product | reaction energy (kcal/mol) |
|---|---|
| C=C(CF)/N=C/N | -37.1 |

# C=N/C(=C\N)CCOC

| product | reaction energy (kcal/mol) |
|---|---|
| C/N=C(\C=N)CCOC | 3.0 |
| C=C/C(=C/N)N=C.CO | 16.1 |
| COCCC1=NCNC1 | -12.2 |